Loss of chloromethane: 5 computed examples (gas phase, no zero-point energy; products apart; closed-shell steps only; ±0.7 kcal/mol)

barrier, reaction energy in kcal/mol
- C[O+](CCl)[B-](F)(F)F → C=[O+][B-](F)(F)F.CCl: 64, +13
- CN/C(C)=C(\C)CCCl → C=C(C)C(=C)NC.CCl: 73, +20
- C/N=C(/NC(C)(N)CCl)OC → C/N=C(/NC(C)=N)OC.CCl: 79, +14
- C/N=C(/NC(C)(N)CCl)OC → C/N=C(/N=C(\C)N)OC.CCl: 83, +10
- CCC(C)(Cl)CF → C=C(C)CF.CCl: 106, +28